Computed reactions, easiest found (electronic energies, gas phase; relative to separate molecules; ±0.7 kcal/mol)

From COC(=O)S.NSC1C=N1
→ CO[C@](O)(S)NS[C@H]1C=N1: energy change 5.8 kcal/mol; barrier 46.7 kcal/mol  (addition)
→ CO[C@](O)(S)C1=N[C@H]1SN: energy change 3.7 kcal/mol; barrier 64.8 kcal/mol  (addition)